Partners for C=CCCC#N: lowest calculated barriers found (gas phase, no zero-point energy; relative to separate molecules; from a machine-learned potential)

| partner | products | barrier (kJ/mol) | reaction energy (kJ/mol) |
|---|---|---|---|
| ozone | N#CCCC1COOO1 | 17 ± 5 | -237 ± 6 |
| vinyl alcohol | C=CCCC(=N)CC=O | 97 ± 3 | -53 ± 3 |
| nitric acid | N#CCCC1CON(O)O1 | 119 ± 3 | -44 ± 3 |
| hydrogen bromide | C=CCCC(=N)Br | 120 ± 2 | -21 ± 2 |
| imidazole | C=CCCC1=N[C@H]2C=N[C@@H]1N2 | 167 ± 3 | 98 ± 3 |
| pyridine | C=CCCC1=N[C@H]2C=C[C@@H]1C=N2 | 176 ± 4 | 74 ± 4 |